Lowest calculated barriers found (gas phase, no zero-point energy; reactants and products apart; closed-shell steps only; from a machine-learned potential)

CNC1=CC1(C)N(C)C

| product | barrier (kcal/mol) | reaction energy (kcal/mol) | kind |
|---|---|---|---|
| CN1C[NH+](C)[C-]2CC21C | 43 ± 1 | 24 ± 1 |  |
| C=NC.CNC1C=C1C | 51 ± 1 | 20 ± 1 |  |
| C.C/N=C1C=C\1N(C)C | 73 ± 1 | 9 ± 1 | loss of methane |
| C/N=C/C=C(\C)N(C)C | 75 ± 1 | -39 ± 1 |  |

---

CP(C)/N=C\S.OC1C=C1CCl

| product | barrier (kcal/mol) | reaction energy (kcal/mol) | kind |
|---|---|---|---|
| CP(C)N[C@H](S)O[C@H]1C=C1CCl | 36 ± 1 | -13 ± 1 | addition |
| CP(C)/N=C\S[C@]1(CCl)C[C@H]1O | 38 ± 1 | -47 ± 1 | addition |
| CP(C)/N=C\S[C@H]1[C@H](O)[C@@H]1CCl | 46 ± 1 | -45 ± 1 | addition |

---

C[C@H]1COCC(=S)[C@@H]1C

| product | barrier (kcal/mol) | reaction energy (kcal/mol) | kind |
|---|---|---|---|
| C=C(S)[C@H](C)[C@@H](C)C=O | 57 ± 1 | 4 ± 1 |  |
| C=C1SOC[C@H](C)[C@H]1C | 70 ± 2 | 11 ± 1 | [1,3] shift of a group |
| CC(C)C(C)C(=S)C=O | 91 ± 2 | 1 ± 1 |  |

---

CON1SCOCC1C

| product | barrier (kcal/mol) | reaction energy (kcal/mol) | kind |
|---|---|---|---|
| COCOCC(C)N=S | 69 ± 2 | -5 ± 2 |  |
| CC1COCSN1CO | 78 ± 2 | -35 ± 1 |  |

---

BCC(C)C(=C=C)N[SiH3]

| product | barrier (kcal/mol) | reaction energy (kcal/mol) | kind |
|---|---|---|---|
| BCC(C)[C-](C=C)[NH+]=[SiH2] | 38 ± 1 | 19 ± 1 | [1,4] hydrogen shift |
| B/C=C/C.CC#CN[SiH3] | 53 ± 1 | 27 ± 1 |  |
| BCC(C)/C(C=C)=N\[SiH3] | 62 ± 1 | -6 ± 1 | [1,3] hydrogen shift |
| BCC(C)C#CC.N=[SiH2] | 65 ± 1 | 42 ± 1 |  |

---

FC1=NC(F)(Cl)CC(=S)C1

| product | barrier (kcal/mol) | reaction energy (kcal/mol) | kind |
|---|---|---|---|
| Cl.FC1=CC(=S)CC(F)=N1 | 35 ± 1 | 10 ± 1 | loss of hydrogen chloride |
| F.FC1=CC(=S)CC(Cl)=N1 | 49 ± 1 | 10 ± 1 | loss of hydrogen fluoride |
| F.FC1=NC(Cl)=CC(=S)C1 | 57 ± 1 | 9 ± 1 | loss of hydrogen fluoride |
| FC1=NC(F)(Cl)CC(S)=C1 | 58 ± 1 | -2 ± 1 | [1,3] hydrogen shift |
| C=C1CC(F)(/N=C(/F)Cl)S1 | 67 ± 1 | 24 ± 1 | [3,3] sigmatropic shift |
| FC1=NC(F)(CCl)C(=S)C1 | 78 ± 1 | 4 ± 1 |  |

---

C[C@H]1C=C[C@@H](N)[C@@H]1C=O

| product | barrier (kcal/mol) | reaction energy (kcal/mol) | kind |
|---|---|---|---|
| C=O.CC1C=CC(N)=C1 | 55 ± 1 | 23 ± 1 | loss of formaldehyde |
| CC(/C=C\C=N)CC=O | 92 ± 1 | 12 ± 1 |  |

---

C[C@](S)(Br)[C@H]1CPSC1

| product | barrier (kcal/mol) | reaction energy (kcal/mol) | kind |
|---|---|---|---|
| C[C-]([SH+]Br)C1CPSC1 | 37 ± 1 | 27 ± 1 | [1,2] shift of a group |
| Br.CC(=S)C1CPSC1 | 39 ± 1 | 15 ± 1 | loss of hydrogen bromide |
| Br.C=C(S)C1CPSC1 | 39 ± 1 | 19 ± 1 | loss of hydrogen bromide |
| C=C(CPS)C(C)(S)Br | 76 ± 1 | 19 ± 1 |  |
| C1CPSC1.CC(=S)Br | 82 ± 1 | 19 ± 1 |  |
| SC[C@@H]1CPC[C@]1(S)Br | 84 ± 1 | 13 ± 1 |  |